Reactions found by calculation (gas phase, no zero-point energy; products apart; machine-learned potential, ±4 kJ/mol)

N=C(CC1CCC1)OCC([NH2:1])=[O:2]>>N=C(CC1CCC1)OCC(=[NH:1])[OH:2]
broken N1-H3; formed O2-H3
ΔE 49 kJ/mol, Ea = 226 kJ/mol

NC(=O)C[O:1][C:2](CC1CCC1)=[NH:3]>>C1CC(C[C:2]#[N:3])C1.NC(=O)C[OH:1]
broken O1-C2, N3-H4; formed O1-H4
ΔE 39 kJ/mol, Ea = 264 kJ/mol

NC(=O)[CH2:1][O:2][C:3](CC1CCC1)=[NH:4]>>C1CC(C[C:3]#[N:4])C1.NC(=O)[CH:1]=[O:2].[H:5][H:6]
broken C1-H5, O2-C3, N4-H6; formed H5-H6
ΔE 157 kJ/mol, Ea = 288 kJ/mol

N=C(CC1CCC1)O[CH2:1][C:2](=O)[NH2:3]>>N=C(CC1CCC1)O[CH3:1].O=[C:2]=[NH:3]
broken C1-C2, N3-H4; formed C1-H4
ΔE 72 kJ/mol, Ea = 401 kJ/mol

NC(=O)CO[C:1](=[NH:2])[CH2:3]C1CCC1>>C1CC([CH3:3])C1.NC(=O)CO[C:1]#[N:2]
broken C1-C3, N2-H4; formed C3-H4
ΔE 128 kJ/mol, Ea = 469 kJ/mol